Loss of ammonia, calculated (gas phase, no zero-point energy; closed-shell steps only; ±0.6 kcal/mol)

barrier in kcal/mol
CC(C)CC(C)(N)CC=O → C=C(CC=O)CC(C)C.N: 73.4
C[C@H]1S[C@@]1(C#N)[C@@H](N)O → C[C@H]1S[C@@]1(C#N)C=O.N: 43.5
C[C@](N)(O)[C@@](C)(N)CCF → C=C(O)C(C)(N)CCF.N: 72.7
CN/N=C/N(C)N → C=N/C=N/NC.N: 69.3
C[C@H](N)C[C@@H](N)CNS → CC(N)C/C=C/NS.N: 72.5
C/C=C(/C(C)C)C(N)O → C/C=C(\C=O)C(C)C.N: 40.4
C[SiH2][C@](C)(N)[C@H]1CCO1 → C=C([SiH2]C)C1CCO1.N: 72.0
CC(N)C(Cl)=C=C=S → C=CC(Cl)=C=C=S.N: 69.8
CC1=CC(N)(O)CCC1 → CC1=CC(O)=CCC1.N: 73.7
C[C@](N)(O)[C@@](C)(N)CCF → CC(=O)C(C)(N)CCF.N: 37.0